Computed reactions, easiest found (gas phase, no zero-point energy; products apart; ±0.02 eV)

CN(CO)[N+](=O)[O-]

| product | barrier (eV) | reaction energy (eV) | kind |
|---|---|---|---|
| C/N=[N+](\[O-])O.C=O | 1.37 | 1.18 | loss of formaldehyde |
| C=NCO.O=NO | 2.29 | 0.35 |  |
| C/N=C\O.O=NO | 2.38 | -0.11 |  |
| C=O.CN[N+](=O)[O-] | 2.52 | 0.87 | loss of formaldehyde |
| C/N=[N+](\[O-])OCO | 2.59 | 0.43 | [1,3] shift of a group |
| CO/[N+]([O-])=N/CO | 3.08 | 0.66 | [1,3] shift of a group |